Addition: 6 computed examples (electronic energies, gas phase; relative to separate molecules; closed-shell steps only)

barrier, reaction energy in kcal/mol
Br.O=C/C=C/c1cccs1>>O=C/C=C/C1=CC(Br)CS1  31.4 ± 0.7  -1.0 ± 0.7
B.NCc1ccc(Cl)cc1>>B[C@]1(CN)C=C[C@@H](Cl)C=C1  39.6 ± 0.8  0.5 ± 0.7
Cl.O=C/C=C/C1CO1>>O=CC[C@@H](Cl)[C@H]1CO1  42.2 ± 0.6  -14.4 ± 0.6
C=CC=C.CCN>>C=CC(C)NCC  53.9 ± 0.5  -17.0 ± 0.5
C=CO.NCO>>NCOCCO  63.8 ± 0.4  -13.3 ± 0.4
Br.N#CCN>>NC/C=N\Br  72.5 ± 0.3  17.1 ± 0.4